Computed reactions and their energies (gas phase, electronic energies; relative to separate molecules; closed-shell steps only; ±3 kJ/mol)

Reactions of COC(=O)/C=C\N.NO

| product | reaction energy (kJ/mol) |
|---|---|
| COC(=O)CC(N)ON | -47 |
| COC(O)(/C=C\N)ON | 32 |
| COC(O)(/C=C\N)NO | 36 |